Lowest calculated barriers found (gas phase, electronic energies; products apart; closed-shell steps only; from a machine-learned potential)

Reactions of CC(C)C(=O)SN
  CC(C)=C(O)SN   barrier 309 ± 2 kJ/mol   energy change 69 ± 2 kJ/mol  ([1,3] hydrogen shift)
  C[C@H]1C[C@]1(O)SN   barrier 364 ± 9 kJ/mol   energy change 121 ± 2 kJ/mol
  C=CC.NSC=O   barrier 373 ± 2 kJ/mol   energy change 135 ± 2 kJ/mol  (loss of propene)

Reactions of CC(=O)CC(Br)CCC(=O)O
  CC1=CC(Br)CCC(O)(O)O1   barrier 190 ± 3 kJ/mol   energy change 80 ± 3 kJ/mol
  C/C(O)=C\C(Br)CCC(=O)O   barrier 277 ± 3 kJ/mol   energy change 38 ± 3 kJ/mol  ([1,3] hydrogen shift)
  C/C(O)=C/C(Br)CCC(=O)O   barrier 284 ± 3 kJ/mol   energy change 29 ± 3 kJ/mol  ([1,3] hydrogen shift)
  C=C(O)CC(Br)CCC(=O)O   barrier 304 ± 3 kJ/mol   energy change 51 ± 3 kJ/mol  ([1,3] hydrogen shift)
  C=C(Br)CC(C)=O.C=C(O)O   barrier 314 ± 3 kJ/mol   energy change 224 ± 3 kJ/mol
  CCC(Br)CC(C)=O.O=C=O   barrier 319 ± 3 kJ/mol   energy change -20 ± 3 kJ/mol  (loss of carbon dioxide)